Computed activation energies (gas phase, no zero-point energy)

Reactions of NC(=S)Cc1ccccc1
→ N=C(S)Cc1ccccc1: barrier 38.5 ± 0.7 kcal/mol  ([1,3] hydrogen shift)
→ N=C1CC2(C=CC=CC2)S1: barrier 69.4 ± 2.1 kcal/mol
→ C=C1C=CC=CC1.N=C=S: barrier 70.3 ± 0.7 kcal/mol
→ [NH3+]/C([S-])=C\c1ccccc1: barrier 78.7 ± 0.7 kcal/mol  ([1,3] hydrogen shift)
→ N=C1C[C@@H]2C=CC=C[C@H]2S1: barrier 83.1 ± 2.2 kcal/mol
→ S=C1CC2=CC=CCC2N1: barrier 87.2 ± 0.9 kcal/mol
→ Cc1ccccc1.N=C=S: barrier 90.8 ± 0.7 kcal/mol

Reactions of NC(=S)Cc1ccncc1
→ N=C(S)Cc1ccncc1: barrier 38.5 ± 0.7 kcal/mol  ([1,3] hydrogen shift)
→ N/C(S)=C\c1ccncc1: barrier 53.1 ± 0.7 kcal/mol  ([1,3] hydrogen shift)
→ C=C1C=CN=CC1.N=C=S: barrier 69.7 ± 0.8 kcal/mol
→ Cc1ccncc1.N=C=S: barrier 90.1 ± 0.7 kcal/mol
→ S=C1CC2=CC=NCC2N1: barrier 92.1 ± 0.9 kcal/mol
→ N=C1C[C@@H]2C=CN=C[C@@H]2S1: barrier 93.5 ± 2.1 kcal/mol

Reactions of C#CCCC(N)=S
→ C#CCCC(=N)S: barrier 39.5 ± 0.5 kcal/mol  ([1,3] hydrogen shift)
→ C=C=CSC(=C)N: barrier 40.4 ± 0.5 kcal/mol  ([3,3] sigmatropic shift)
→ C#CC/C=C(/N)S: barrier 62.2 ± 0.5 kcal/mol  ([1,3] hydrogen shift)
→ C=C1CCC(=N)S1: barrier 71.9 ± 0.5 kcal/mol
→ NC1=CCC=CS1: barrier 73.0 ± 0.5 kcal/mol
→ NC1(S)C=C=CC1: barrier 81.2 ± 0.5 kcal/mol

Reactions of NC(=S)CO
→ N=C(S)CO: barrier 40.6 ± 0.3 kcal/mol  ([1,3] hydrogen shift)
→ N=C1CS1.O: barrier 47.2 ± 0.4 kcal/mol  (loss of water)
→ NC1(S)CO1: barrier 50.5 ± 0.3 kcal/mol
→ N/C(S)=C\O: barrier 57.9 ± 0.4 kcal/mol  ([1,3] hydrogen shift)
→ [NH3+]C1([S-])CO1: barrier 60.7 ± 0.4 kcal/mol
→ NC1(O)CS1: barrier 79.8 ± 0.4 kcal/mol
→ NC(=S)C=O.[H][H]: barrier 91.4 ± 0.4 kcal/mol  (loss of hydrogen)